Computed reactant, transition state and product (electronic energies, gas phase; ±0.7 kcal/mol)

CC(C)C(C)(O)C(=O)F → CC(=O)C(C)C.F.[C-]#[O+]

Reactant (Å):
C 1.196 0.496 -1.397
C -0.052 0.562 -0.522
C -0.064 1.856 0.280
C -0.160 -0.674 0.407
C -1.419 -0.650 1.257
O 0.928 -0.757 1.304
C -0.228 -1.898 -0.498
O -1.148 -2.264 -1.140
F 0.953 -2.563 -0.556
H 1.231 -0.404 -2.012
H 2.100 0.533 -0.787
H 1.224 1.353 -2.068
H -0.933 0.529 -1.170
H 0.746 1.857 1.008
H -1.003 2.005 0.808
H 0.078 2.703 -0.391
H -2.298 -0.506 0.633
H -1.518 -1.588 1.800
H -1.345 0.157 1.980
H 1.708 -1.041 0.823

Transition state (Å), 42.4 kcal/mol above it:
C 1.145 0.555 -1.391
C -0.089 0.650 -0.506
C -0.073 1.951 0.295
C -0.147 -0.522 0.489
C -1.441 -0.618 1.289
O 0.939 -0.778 1.156
C -0.378 -1.859 -0.633
O -0.875 -2.541 -1.380
F 1.499 -2.579 -0.149
H 1.167 -0.365 -1.975
H 2.043 0.576 -0.777
H 1.173 1.394 -2.083
H -0.993 0.625 -1.122
H 0.769 1.950 0.986
H -0.990 2.096 0.862
H 0.038 2.795 -0.384
H -2.327 -0.475 0.673
H -1.488 -1.574 1.804
H -1.401 0.166 2.044
H 1.425 -1.737 0.559

Product (Å), at +4.6 kcal/mol:
C 1.163 0.552 -1.149
C -0.097 0.699 -0.315
C -0.195 2.092 0.317
C -0.209 -0.366 0.753
C -1.412 -0.324 1.654
O 0.632 -1.234 0.909
C -1.050 -2.463 -1.675
O -0.880 -3.462 -2.168
F 2.450 -2.410 -0.566
H 1.217 -0.417 -1.638
H 2.052 0.659 -0.529
H 1.189 1.326 -1.916
H -0.975 0.556 -0.953
H 0.613 2.246 1.032
H -1.142 2.246 0.830
H -0.105 2.851 -0.458
H -2.314 -0.092 1.088
H -1.516 -1.276 2.165
H -1.279 0.462 2.396
H 1.855 -1.939 -0.017

Bond lengths, start to saddle to product (Å; atoms in order): C4-C7 1.52, 1.76, 3.32; O6-H20 0.96, 1.23, 1.69; C7-F9 1.36, 2.07, 3.67; F9-H20 2.19, 1.10, 0.94


C=[N+]([O-])[O-].COCS(C)(=O)=O → C=[N+]([O-])OCOC.CS(=O)[O-] (substitution at carbon)

Reactant (Å):
C 0.473 0.040 0.533
O -0.372 0.640 -0.400
C 0.054 0.443 -1.748
S 1.600 1.269 1.182
C 0.485 2.481 1.836
O 2.323 1.899 0.106
O 2.338 0.705 2.282
H -0.112 -0.351 1.365
H 1.057 -0.791 0.126
H 0.161 -0.626 -1.942
H 0.994 0.966 -1.931
H -0.728 0.866 -2.374
H -0.086 2.030 2.643
H 1.107 3.291 2.209
H -0.164 2.817 1.034
C -2.058 -2.703 -1.279
N -1.029 -2.578 -0.454
O -1.211 -2.412 0.803
O 0.177 -2.606 -0.917
H -1.841 -2.858 -2.320
H -3.042 -2.674 -0.850

Transition state (Å), 28.3 kcal/mol above it:
C 0.410 -0.590 0.234
O -0.300 0.225 -0.514
C 0.204 0.378 -1.845
S 1.901 1.192 1.126
C 0.779 2.453 1.780
O 2.452 1.841 -0.089
O 2.871 0.991 2.219
H 0.020 -0.799 1.213
H 1.334 -1.008 -0.126
H 0.246 -0.603 -2.316
H 1.182 0.854 -1.801
H -0.507 1.013 -2.365
H 0.347 2.092 2.712
H 1.390 3.338 1.953
H 0.003 2.654 1.043
C -2.524 -2.443 -1.065
N -1.646 -2.288 -0.101
O -1.963 -2.074 1.104
O -0.361 -2.345 -0.411
H -2.149 -2.611 -2.057
H -3.563 -2.426 -0.790

Product (Å), at +2.7 kcal/mol:
C -0.902 -0.833 0.191
O -1.276 0.359 -0.398
C -0.241 0.908 -1.216
S 2.920 0.585 2.026
C 2.153 2.154 2.562
O 1.928 0.160 0.975
O 4.196 1.077 1.433
H -1.635 -1.067 0.958
H 0.124 -0.815 0.561
H -0.105 0.302 -2.115
H 0.695 0.955 -0.657
H -0.573 1.902 -1.503
H 2.771 2.614 3.334
H 2.117 2.786 1.673
H 1.148 1.955 2.935
C -2.311 -2.225 -2.509
N -2.206 -2.185 -1.215
O -3.073 -2.396 -0.360
O -0.891 -1.909 -0.775
H -1.444 -1.970 -3.087
H -3.267 -2.508 -2.908

Bond lengths, start to saddle to product (Å; atoms in order): C1-S4 1.79, 2.49, 4.47; C1-O19 3.03, 2.02, 1.45